Calculated barriers (gas phase, electronic energies; relative to separate molecules; from a machine-learned potential, ±4 kJ/mol)

# CCC(O)NN.N#CNN=C=O
1. CCC(NN)OC(=O)NNC#N; Ea = 118 kJ/mol  (addition)